Calculated relative energies of isomers, kcal/mol (gas phase, no zero-point energy; best shapes found; from a machine-learned potential, ±0.4 kcal/mol)

C[C@@]1(Cl)C[C@H](N)[C@H]1O  0.0
C[C@@](O)(Cl)[C@H]1C[C@@H]1N  1.6
C[C@@](O)(Cl)[C-]1C[C@@H]1[NH3+]  67.9

OC1=NCPC1  0.0
CC(=O)/N=C\P  17.6
C/C(O)=N\C=P  18.5
OC1=NC(P)C1  28.8
C=C(O)/N=C\P  32.7